Lowest calculated barriers found (gas phase, no zero-point energy; reactants and products apart; closed-shell steps only; machine-learned potential)

**CC1=C(Br)C(=N)P(N(C)N)C1**

| product | barrier (kcal/mol) | reaction energy (kcal/mol) |
|---|---|---|
| CC1=C(Br)C(N)=[P+](N(C)[NH-])C1 | 31.5 ± 0.9 | 30.4 ± 2.2 |
| CN1N[C@]2(C)CP1C(=N)[C@H]2Br | 46.7 ± 0.8 | -5.9 ± 0.8 |
| CN1NC2(C)CP1C(N)=C2Br | 74.0 ± 0.9 | -5.9 ± 0.8 |
| CC1=C(Br)C(N)=P(N(C)N)=C1 | 89.3 ± 0.8 | -2.0 ± 0.8 |
| C=C1CP(N(C)N)C(N)=C1Br | 93.6 ± 0.8 | -1.2 ± 0.8 |

---

**C[C@]1(O)C[C@@H]2C[C@@H](O2)C1=O**

| product | barrier (kcal/mol) | reaction energy (kcal/mol) |
|---|---|---|
| C=CCC(O)C(=O)C(C)=O | 50.3 ± 0.4 | -2.1 ± 0.4 |
| C=CCC(C)(O)C(=O)C=O | 54.4 ± 0.4 | 1.1 ± 0.4 |
| C=CC(=O)C(C)(O)CC=O | 60.1 ± 0.4 | -6.2 ± 0.4 |
| C[C@]1(O)C=CC[C@@H](O)C1=O | 66.6 ± 0.4 | -17.0 ± 0.4 |
| CC1=C[C@@H]2C[C@@H](O2)C1=O.O | 68.6 ± 0.4 | 13.0 ± 0.4 |
| CC(=O)C(=O)[C@H]1C[C@@H](C)O1 | 91.5 ± 0.4 | 5.2 ± 0.4 |

---

**NCCCNO**

| product | barrier (kcal/mol) | reaction energy (kcal/mol) |
|---|---|---|
| N=CCCN.O | 63.0 ± 0.5 | -25.1 ± 0.4 |
| [NH3+]C[CH-]CNO | 69.1 ± 0.4 | 58.7 ± 0.4 |
| C=CCNO.N | 73.2 ± 0.4 | 17.4 ± 0.4 |
| C=CCN.NO | 77.8 ± 0.4 | 23.5 ± 0.4 |
| NCCC(N)O | 84.6 ± 0.4 | -40.2 ± 0.4 |
| NCCNCO | 88.0 ± 0.5 | -27.0 ± 0.4 |
| C=N.CCNO | 109.3 ± 0.4 | 23.4 ± 0.4 |

---

**CS/C(F)=N/O.O=C(Cl)CCl**

| product | barrier (kcal/mol) | reaction energy (kcal/mol) |
|---|---|---|
| CSC(F)(NO)O/C(Cl)=C/Cl | 35.4 ± 0.8 | 11.0 ± 0.8 |
| CS[C@](F)(N=O)[C@@](O)(Cl)CCl | 43.2 ± 0.8 | 7.8 ± 0.8 |
| Cl.O=C(CCl)CS/C(F)=N/O | 63.0 ± 0.8 | -0.2 ± 0.8 |